Calculated barriers (gas phase, electronic energies; relative to separate molecules; closed-shell steps only; from a machine-learned potential, ±0.7 kcal/mol)

# N#CCC=N.NN1BCS1
* N=CCC1=NBN(N)SC1, activation energy 41.4 kcal/mol
* N=CCC(=N)NN1BCS1, activation energy 55.9 kcal/mol  (addition)